Lowest calculated barriers found (electronic energies, gas phase; relative to separate molecules; products apart, ions in contact; closed-shell steps only; machine-learned potential)

From N=CC(N)Cl
1. Cl.N=CC=N; activation energy 127 ± 2 kJ/mol; energy change 71 ± 1 kJ/mol
2. N[C@@H]1N[C@H]1Cl; activation energy 177 ± 1 kJ/mol; energy change 73 ± 1 kJ/mol
3. Cl.NC1C=N1; activation energy 190 ± 2 kJ/mol; energy change 172 ± 2 kJ/mol
4. N[C@@H]1N[C@@H]1Cl; activation energy 324 ± 1 kJ/mol; energy change 74 ± 1 kJ/mol


From CC1(CN)NO1.N#CC1(N)NN1
1. CC1(CNC(=N)C2(N)NN2)NO1; activation energy 242 ± 4 kJ/mol; energy change -84 ± 4 kJ/mol
2. N=C(CC1(CN)NO1)C1(N)NN1; activation energy 393 ± 4 kJ/mol; energy change -60 ± 4 kJ/mol


From CS(=O)CC(=O)C(=O)COC(F)(F)F
1. [CH2-][S+]1CC(=O)C(O)(COC(F)(F)F)O1; activation energy 160 ± 4 kJ/mol; energy change 74 ± 4 kJ/mol
2. CS(=O)CC(=O)/C(O)=C/OC(F)(F)F; activation energy 172 ± 4 kJ/mol; energy change 6 ± 4 kJ/mol
3. C[S+](O)/C=C(\[O-])C(=O)COC(F)(F)F; activation energy 172 ± 4 kJ/mol; energy change 56 ± 4 kJ/mol
4. C[S+](O)/C=C(/[O-])C(=O)COC(F)(F)F; activation energy 178 ± 4 kJ/mol; energy change 50 ± 4 kJ/mol
5. C[S+]1C=C([O-])C(O)(COC(F)(F)F)O1; activation energy 189 ± 4 kJ/mol; energy change 62 ± 4 kJ/mol
6. [CH2-][S+](O)CC(=O)C(=O)COC(F)(F)F; activation energy 221 ± 4 kJ/mol; energy change 118 ± 4 kJ/mol
7. CS(=O)/C=C(/O)C(=O)COC(F)(F)F; activation energy 292 ± 4 kJ/mol; energy change 33 ± 4 kJ/mol
8. C[S+]1CC(=O)C(=O)CO1.[O-]C(F)(F)F; activation energy 304 ± 4 kJ/mol; energy change 114 ± 4 kJ/mol


From C/C=C(/CO)C(=O)CO
1. C=C/C(CO)=C(\O)CO; activation energy 153 ± 2 kJ/mol; energy change 43 ± 2 kJ/mol
2. C/C=C(CO)\C(O)=C/O; activation energy 283 ± 2 kJ/mol; energy change 50 ± 2 kJ/mol
3. CC1OC/C1=C(\O)CO; activation energy 351 ± 2 kJ/mol; energy change 93 ± 2 kJ/mol
4. C/C=C\C(=O)CO.C=O; activation energy 374 ± 2 kJ/mol; energy change 80 ± 2 kJ/mol
5. C/C=C(\C=O)CO.C=O; activation energy 431 ± 2 kJ/mol; energy change 96 ± 2 kJ/mol


From CC(C)(C)CC(=O)C(=O)CO
1. CC(C)(C)CC(=O)/C(O)=C\O; activation energy 296 ± 2 kJ/mol; energy change 4 ± 2 kJ/mol
2. CC(C)(C)/C=C(\O)C(=O)CO; activation energy 315 ± 2 kJ/mol; energy change 11 ± 2 kJ/mol
3. C=O.CC(C)(C)CC(=O)C=O; activation energy 434 ± 2 kJ/mol; energy change 109 ± 2 kJ/mol
4. CC(C)(C)CC=O.O=C=CO; activation energy 516 ± 2 kJ/mol; energy change 185 ± 2 kJ/mol


From NC1C=C(F)CC1
1. FC1=CCC=C1.N; activation energy 233 ± 2 kJ/mol; energy change 50 ± 2 kJ/mol
2. FC1=CC=CC1.N; activation energy 289 ± 2 kJ/mol; energy change 55 ± 2 kJ/mol
3. C=C(F)CCC=N; activation energy 313 ± 9 kJ/mol; energy change 42 ± 2 kJ/mol
4. N[C@@]12CC[C@]1(F)C2; activation energy 320 ± 9 kJ/mol; energy change 123 ± 2 kJ/mol
5. F[C@@H]1CC[C@H]2N[C@@H]12; activation energy 342 ± 2 kJ/mol; energy change 33 ± 2 kJ/mol
6. N[C@@H]1C[C@@H]2[C@H](F)[C@@H]21; activation energy 351 ± 9 kJ/mol; energy change 121 ± 2 kJ/mol
7. CC/C(F)=C\C=N; activation energy 410 ± 2 kJ/mol; energy change 28 ± 2 kJ/mol